Computed reactions, easiest found (electronic energies, gas phase; relative to the pair in contact; products in contact; closed-shell steps only; machine-learned potential, ±2 kcal/mol)

C[CH+]c1ccc(Cl)cc1.O=[N+]([O-])Br

| product | barrier (kcal/mol) | reaction energy (kcal/mol) |
|---|---|---|
| C[C@H]1[C@H]2C(Br)=CC=C(Cl)[C@@H]12.O=[N+]=O | 114.3 | +30.5 |